Easiest reactions found, calculated (gas phase, electronic energies; reactants and products apart)

reaction, barrier, reaction energy (kJ/mol)
CN(C=N)OC(O)Br -> CN(C=[NH2+])OC([O-])Br | 19 ± 2 | 11 ± 2
CN(C=N)OC(O)Br -> Br.CN(C=N)OC=O | 115 ± 2 | 21 ± 2
CN(C=N)OC(O)Br -> C/N=C/N.O=C(O)Br | 177 ± 2 | -164 ± 2
CC1=C(F)CC2C=C1O2 -> CC1=C(F)CC=CC1=O | 76 ± 3 | -378 ± 3
CC1=C(F)CC2C=C1O2 -> CC1=C2O[C@H]3C[C@]1(F)[C@@H]23 | 135 ± 3 | 57 ± 3
CC1=C(F)CC2C=C1O2 -> C=C(F)/C(C)=C1\C=CO1 | 140 ± 3 | -133 ± 3
CC1=C(F)CC2C=C1O2 -> C#C/C(C)=C(/F)CC=O | 151 ± 3 | -180 ± 3
CC(=O)[SiH](Cl)N(C)N -> CC(=O)N(C)[SiH](N)Cl | 213 ± 9 | -278 ± 2
CC(=O)[SiH](Cl)N(C)N -> CN1N[C@](C)(O)[Si@H]1Cl | 229 ± 9 | 52 ± 2
CC(=O)[SiH](Cl)N(C)N -> C=C(O)[SiH](Cl)N(C)N | 280 ± 2 | 9 ± 2
CC(=O)[SiH](Cl)N(C)N -> C=N[SiH](Cl)C(C)=O.N | 306 ± 2 | -20 ± 2
CC[C@H](Cl)[C@](N)(O)[C@H](O)S -> CC[C@H](Cl)[C@](N)(O)C=S.O | 171 ± 3 | 64 ± 3
CC[C@H](Cl)[C@](N)(O)[C@H](O)S -> CC[C@H](Cl)C(=N)[C@H](O)S.O | 246 ± 3 | 62 ± 3
CP1=CC=1[SiH3].NC1=C(O)C1 -> CP1[C@H]([SiH3])[C@H]1[C@]1(O)CC1=N | 68 ± 3 | -221 ± 3
CP1=CC=1[SiH3].NC1=C(O)C1 -> CP1C[C@]1([SiH3])[C@]1(O)CC1=N | 73 ± 3 | -220 ± 3
CP1=CC=1[SiH3].NC1=C(O)C1 -> CP1[C@H]([SiH3])[C@H]1OC1=C(N)C1 | 194 ± 3 | -101 ± 3
C=C1C=CC1S.O=C1[C@@H]2N[C@H]12 -> S[C@H]1C2=C[C@@H]1O[C@]1(C2)[C@H]2N[C@H]21 | 142 ± 3 | 79 ± 3
C=C1C=CC1S.O=C1[C@@H]2N[C@H]12 -> O=C1[C@H]2[C@@H]1N2C[C@H]1C=C[C@@H]1S | 217 ± 3 | -80 ± 3